Easiest computed reactions found for N#CCCc1ccccc1, by partner (electronic energies, gas phase; relative to separate molecules; closed-shell steps only; from a machine-learned potential, ±0.8 kcal/mol)

| partner | products | barrier (kcal/mol) | reaction energy (kcal/mol) |
|---|---|---|---|
| hydrogen bromide | N=C(Br)CCc1ccccc1 | 28.8 | -5.3 |
| borane | BC1C=CCC(CCC#N)=C1 | 37.4 | 0.1 |
| methyl vinyl ether | COC(C)N=C=CCc1ccccc1 | 40.5 | 4.5 |
| isoprene | C=CC(C)CN=C=CCc1ccccc1 | 50.2 | 13.1 |
| phosphaethene | N#CCC[C@]12C=C[C@H](C=C1)PC2 | 18.8 | -6.4 |
| hydroxylamine | N=C(CCc1ccccc1)NO | 50.7 | -12.4 |
| methanol | COC(=N)CCc1ccccc1 | 52.9 | -12.8 |
| hydrogen chloride | N=C(Cl)CCc1ccccc1 | 37.7 | -3.9 |
| methylborane | CBC1(CCC#N)C=CC=CC1 | 21.3 | 2.7 |
| hydrogen fluoride | N=C(F)CCc1ccccc1 | 44.6 | -3.3 |